Loss of methanethiol: 8 computed examples (gas phase, electronic energies; products apart; closed-shell steps only)

(barrier, reaction energy; kcal/mol)
CSC1NSC(SCN)=C1N → CS.NCSc1sncc1N: 34.8 ± 0.8, -5.1 ± 0.8
CS[C@H]1[C@@H](O)N1O → CS.O=C/C=N/O: 37.8 ± 0.5, -6.7 ± 0.5
CC[C@H](C)[C@](C)(S)SC → CCC(C)C(C)=S.CS: 40.2 ± 0.6, 15.7 ± 0.6
CC[C@H](C)[C@](C)(S)SC → C=C(S)C(C)CC.CS: 61.6 ± 2.1, 20.0 ± 0.6
SCC1CCCN1 → C1=NCCC1.CS: 81.9 ± 0.5, 15.7 ± 0.5
CCC(N)/C(Cl)=C(\CCl)SC → CCC(N)C(Cl)=C=CCl.CS: 77.3 ± 0.8, 37.4 ± 0.8
C/C=C(/C)C(C)(O)SC → C/C=C(/C)C(C)=O.CS: 42.4 ± 0.6, 8.4 ± 0.6
COC(N)(SC)SN=O → COC(=N)SN=O.CS: 41.8 ± 0.7, 7.6 ± 0.6